Calculated reaction path (gas phase, no zero-point energy; ±0.6 kcal/mol)

C=C(O)/C(ON)=C(/C)S → CC(=S)/C(ON)=C(\C)O ([1,5] hydrogen shift)

18
reactant, positions in Å
C 0.5 -2.5 0.0
C 0.3 -1.4 0.7
O 0.2 -1.4 2.0
C 0.2 -0.1 -0.0
O 1.1 0.9 0.5
N 0.6 1.3 1.8
C -0.5 0.3 -1.0
C -0.5 1.7 -1.6
S -1.7 -0.7 -1.9
H 0.6 -2.5 -1.1
H 0.6 -3.5 0.5
H 0.2 -0.4 2.3
H 1.5 1.7 2.2
H 0.1 2.2 1.6
H 0.2 2.3 -1.1
H -1.5 2.1 -1.6
H -0.2 1.6 -2.7
H -1.6 -1.8 -1.0

18
transition state, 16.3 kcal/mol above the reactant
C -0.0 -2.5 -0.1
C 0.4 -1.3 0.6
O 0.6 -1.4 1.9
C 0.4 -0.1 -0.1
O 1.2 0.9 0.5
N 0.7 1.3 1.8
C -0.4 0.3 -1.1
C -0.5 1.7 -1.5
S -1.5 -0.8 -1.9
H 0.4 -2.7 -1.0
H -0.2 -3.3 0.6
H 0.6 -0.4 2.2
H 1.4 1.9 2.2
H -0.1 2.0 1.5
H 0.0 2.4 -0.9
H -1.6 2.0 -1.5
H -0.2 1.9 -2.5
H -1.1 -1.9 -0.8

18
product, -5.6 kcal/mol relative to the reactant
C -0.3 -2.5 0.0
C 0.3 -1.3 0.5
O 0.9 -1.4 1.7
C 0.3 -0.0 -0.1
O 1.0 1.0 0.5
N 0.6 1.2 1.9
C -0.4 0.4 -1.3
C -0.4 1.8 -1.7
S -1.2 -0.7 -2.3
H 0.1 -2.8 -0.9
H -0.2 -3.3 0.8
H 1.0 -0.5 2.1
H 1.3 1.9 2.2
H -0.3 1.7 1.8
H 0.1 2.5 -0.9
H -1.4 2.2 -1.7
H 0.0 2.0 -2.6
H -1.4 -2.4 -0.2

Changing bonds at start, saddle and product (Å; atoms numbered as listed): S9–H18 1.34, 1.63, 2.77; C1–H18 2.45, 1.41, 1.09